Calculated reaction path (gas phase, electronic energies; ±0.4 kcal/mol)

C=C1CCCC(O)=C(O)C1 → C[C@@]12CCC[C@]1(O)C(=O)C2

Reactant (Å):
C -1.1 -1.2 2.1
C -1.0 -0.6 0.8
C -1.5 0.7 0.5
C -0.5 1.8 0.1
C 0.3 1.4 -1.2
C 1.3 0.3 -1.0
O 2.6 0.7 -1.3
C 1.0 -0.9 -0.6
O 2.1 -1.8 -0.5
C -0.3 -1.4 -0.3
H -1.6 -0.6 2.9
H -0.8 -2.2 2.3
H -2.2 0.7 -0.3
H -2.1 1.1 1.4
H 0.3 1.9 0.9
H -1.0 2.7 -0.0
H 0.8 2.3 -1.5
H -0.4 1.1 -1.9
H 3.2 -0.0 -1.1
H 2.0 -2.3 0.3
H -0.3 -2.5 -0.0
H -1.0 -1.4 -1.2

Transition state (Å), 34.5 kcal/mol above it:
C -0.2 -1.3 1.7
C -0.8 -0.7 0.6
C -1.4 0.7 0.6
C -0.5 1.8 -0.0
C 0.2 1.4 -1.3
C 1.2 0.3 -0.9
O 2.4 0.8 -0.6
C 0.9 -1.0 -0.7
O 1.7 -1.7 0.1
C -0.6 -1.4 -0.7
H -0.2 -0.7 2.7
H -0.4 -2.4 1.9
H -2.3 0.6 -0.0
H -1.7 0.9 1.6
H 0.2 2.1 0.7
H -1.2 2.7 -0.2
H 0.7 2.2 -1.8
H -0.5 1.0 -2.0
H 2.8 -0.0 -0.2
H 1.0 -1.5 1.2
H -0.6 -2.5 -0.6
H -1.2 -1.1 -1.5

Product (Å), at -7.8 kcal/mol:
C 0.1 -1.0 1.8
C -0.3 -0.4 0.4
C -1.4 0.6 0.4
C -0.7 1.9 -0.2
C 0.3 1.3 -1.2
C 0.9 0.1 -0.4
O 2.0 0.6 0.3
C 1.0 -1.2 -1.1
O 1.9 -1.9 -1.4
C -0.4 -1.6 -0.7
H 0.4 -0.2 2.4
H -0.8 -1.5 2.2
H -2.3 0.3 -0.2
H -1.8 0.8 1.4
H -0.2 2.4 0.6
H -1.5 2.5 -0.7
H 1.0 2.0 -1.5
H -0.3 0.9 -2.1
H 2.7 -0.1 0.3
H 0.9 -1.7 1.7
H -0.6 -2.6 -0.3
H -1.2 -1.3 -1.4

Changing bonds at start, saddle and product (Å; atoms numbered as listed): O9–H20 0.96, 1.32, 3.27; C1–H20 3.81, 1.35, 1.09; C2–C6 3.12, 2.68, 1.58